Calculated relative energies of isomers, kcal/mol (gas phase, electronic energies; best shapes found; from a machine-learned potential)

NCC=C=COc1ccccc1  0.0
C#C[C@H](CN)[C@H]1C=CC=CC1=O  6.0 ± 0.9
C#C[C@H](CN)[C@@H]1C=CC=CC1=O  6.7 ± 0.9

CSN1CC=C[SiH2]P=C1C  0.0
C=C1N(SC)CCC2[SiH2]P12  6.8 ± 0.7
C=CC1[SiH2]P1/C(C)=N/SC  8.8 ± 0.7
C=CC1[SiH2]P1C(=C)NSC  18.2 ± 0.7

C/C=C(/C=O)C(F)(F)F  0.0
CC=C=COC(F)(F)F  23.7 ± 0.6
C/C=C(\F)[CH-][O+]=C(F)F  72.4 ± 2.1

C=NCC(N)=O  0.0
C=NCNC=O  9.7 ± 0.4
C=NCOC=N  24.9 ± 0.4
C=N/C=C\NO  61.5 ± 0.4
C=NCC1NO1  71.3 ± 0.4

CCC1(CP)CCS1  0.0
C/C=C(/CP)CCS  2.7 ± 0.6
C/C=C(\CP)CCS  2.9 ± 0.6
CC/C(=C\P)CCS  3.5 ± 0.6
C=CC(S)(CC)CP  6.1 ± 0.6

C/N=C(\C)NOC(C)=S  0.0
CC1=NOC(C)SN1C  3.6 ± 0.7
C=CSN(C)/C(C)=N\O  16.5 ± 0.7
C=C1NOC(C)SN1C  20.5 ± 0.7
C=CSN(C)C(C)N=O  33.9 ± 0.7